Calculated reactions, lowest barriers found (gas phase, no zero-point energy; reactants and products apart; closed-shell steps only; machine-learned potential)

# N=C1OCC1O.OC(S)C#CS

| product | barrier (kcal/mol) | reaction energy (kcal/mol) |
|---|---|---|
| O/C=C(\S)[C@@H](S)/N=C1/OC[C@H]1O | 69.4 ± 2.2 | -40.1 ± 0.8 |
| O[C@@H](S)/C=C(S)\N=C1\OC[C@@H]1O | 71.1 ± 2.2 | -39.7 ± 0.8 |

# CC#CSN(C)N

| product | barrier (kcal/mol) | reaction energy (kcal/mol) |
|---|---|---|
| CC=C=S.CN=N | 24.4 ± 0.5 | -0.2 ± 0.5 |
| C=NN.CC=C=S | 33.3 ± 0.5 | -2.5 ± 0.5 |
| CC(=C=S)N(C)N | 41.8 ± 2.1 | -12.4 ± 0.5 |
| C=C=C=S.CNN | 53.2 ± 0.5 | 20.1 ± 0.5 |

# CC(N)/C=N/CSC(=O)Cl

| product | barrier (kcal/mol) | reaction energy (kcal/mol) |
|---|---|---|
| C=N[C@@H](OC(=S)Cl)[C@H](C)N | 38.3 ± 0.7 | 17.5 ± 0.7 |
| CC(=N)CNCSC(=O)Cl | 48.4 ± 0.7 | -0.4 ± 0.7 |
| C[C@@H]1N[C@H]1NCSC(=O)Cl | 68.3 ± 0.7 | 17.0 ± 0.7 |
| CC(N)/C=N/CSCl.[C-]#[O+] | 72.9 ± 0.7 | 16.5 ± 0.7 |
| C[C@@H](N)[C@H]1N=CS[C@]1(O)Cl | 76.2 ± 2.1 | -6.9 ± 0.7 |
| C=C/C=N/CSC(=O)Cl.N | 77.8 ± 0.7 | 16.5 ± 0.7 |
| C[C@@H](N)[C@H]1N=CS[C@H](Cl)O1 | 80.0 ± 0.7 | 5.7 ± 0.7 |

# C=C1C[C@@H](C)[C@@](O)(Cl)N1OC

| product | barrier (kcal/mol) | reaction energy (kcal/mol) |
|---|---|---|
| C=C(CC(C)C(=O)Cl)NOC | 40.8 ± 0.8 | 3.0 ± 0.8 |
| CO/N=C(\C)CC(C)C(=O)Cl | 43.1 ± 0.8 | -12.4 ± 0.8 |

# CO/C=C1\OC=C1C

| product | barrier (kcal/mol) | reaction energy (kcal/mol) |
|---|---|---|
| COC=C=C(C)C=O | 31.3 ± 0.3 | -16.8 ± 0.4 |
| CC1=C(C2CO2)OC1 | 84.5 ± 0.3 | 0.7 ± 0.3 |

# CC1=CC(C)C1(C)C

| product | barrier (kcal/mol) | reaction energy (kcal/mol) |
|---|---|---|
| C/C=C\C(C)=C(C)C | 42.1 ± 0.3 | -5.4 ± 0.3 |
| C[C@@H]1[C@H]2C[C@H]2C1(C)C | 84.3 ± 0.3 | 8.9 ± 0.3 |
| C=C=CC(C)C(C)C | 101.4 ± 0.4 | 9.9 ± 0.3 |